Computed barriers and reaction energies (gas phase, electronic energies; relative to separate molecules; products apart, ions in contact; closed-shell steps only)

C[N:1]([C@H]1C[C@@H]1F)[CH2:2][OH:3] → C[NH:1][C@H]1C[C@@H]1F.[CH2:2]=[O:3] (loss of formaldehyde): broken N1–C2, O3–H4; formed N1–H4; ΔE = 74 ± 2 kJ/mol, activation energy 165 ± 2 kJ/mol

* * *

C/C=C/[C:1](C(=O)C(CF)[OH:3])=[O:2] → C/C=C/[C@:1]1([OH:2])C(=O)[C@H](CF)[O:3]1 (rearrangement): broken O3–H4; formed C1–O3, O2–H4; ΔE = 71 ± 3 kJ/mol, activation energy 210 ± 3 kJ/mol

C/C=C/C(=O)C(=O)[CH:1](O)[CH2:2][F:3] → C/C=C/C(=O)C(=O)[C:1](O)=[CH2:2].[FH:3] (loss of hydrogen fluoride): broken C1–H4, C2–F3; formed F3–H4; ΔE = 25 ± 3 kJ/mol, activation energy 261 ± 3 kJ/mol

C/C=[CH:1]/C(C(=O)C(O)CF)=[O:2] → CC=[C:1]=C(C(=O)C(O)CF)[OH:2] ([1,3] hydrogen shift): broken C1–H3; formed O2–H3; ΔE = 78 ± 3 kJ/mol, activation energy 317 ± 3 kJ/mol

* * *

C=C=C1[O:2][CH:3]1N.CC[N:1]=S → C=C=C([O-:2])[CH:3](N)[N+:1](=S)CC (two become one): broken O2–C3; formed N1–C3; ΔE = -127 ± 9 kJ/mol, activation energy 8 ± 9 kJ/mol

* * *

CCNC[C@@H:1]1CC[C@@:2]1(C)[NH:3]C → CCNC[CH2:1]CC/[C:2](C)=[N:3]/C (rearrangement): broken C1–C2, N3–H4; formed C1–H4; ΔE = -41 ± 3 kJ/mol, activation energy 361 ± 3 kJ/mol

CCNC[C@@H]1C[CH2:1][C@@:2]1(C)[NH:3]C → CCNCC(C[CH3:1])/[C:2](C)=[N:3]\C (rearrangement): broken C1–C2, N3–H4; formed C1–H4; ΔE = -42 ± 3 kJ/mol, activation energy 372 ± 3 kJ/mol

CC[NH:1][CH2:2][C@@H:3]1CC[C@@]1(C)NC → CC[N:1]=[CH2:2].CNC1(C)CC[CH2:3]1 (fragmentation): broken N1–H4, C2–C3; formed C3–H4; ΔE = 81 ± 3 kJ/mol, activation energy 454 ± 3 kJ/mol

* * *

CNCCN=[NH:3].C[C:2](C)(O)[BH2:1] → CNCC/N=[N:3]/[BH2:1].C[CH:2](C)O (exchange): broken B1–C2, N3–H4; formed B1–N3, C2–H4; ΔE = -113 ± 3 kJ/mol, activation energy 132 ± 3 kJ/mol

* * *

CO/C=N/[CH:3]([CH:2]=C=[CH2:1])[NH2:4] → C([CH3:1])#[CH:2].CO/C=N/[CH:3]=[NH:4] (fragmentation): broken C2–C3, N4–H5; formed C1–H5; ΔE = 57 ± 3 kJ/mol, activation energy 210 ± 3 kJ/mol

C=[C:1]=C[CH:2](N)/[N:3]=[CH:4]/OC → C=[CH:1]/C=[CH:2]/N.CO[C:4]#[N:3] (fragmentation): broken C2–N3, C4–H5; formed C1–H5; ΔE = 10 ± 3 kJ/mol, activation energy 212 ± 3 kJ/mol

C=[C:1]=C[CH:2](N)/[N:3]=[CH:4]/OC → C=[CH:1]/C=[CH:2]\N.CO[C:4]#[N:3] (fragmentation): broken C2–N3, C4–H5; formed C1–H5; ΔE = 11 ± 3 kJ/mol, activation energy 215 ± 3 kJ/mol

C=C=C[CH:1]([NH2:2])/[N:3]=C/OC → C=C=C[CH:1]=[NH:2].COC=[NH:3] (fragmentation): broken C1–N3, N2–H4; formed N3–H4; ΔE = 51 ± 3 kJ/mol, activation energy 258 ± 3 kJ/mol

C=[C:1]=[CH:2][CH:3](N)/N=C/OC → C=[C:1]1[CH2:2][C:3]1(N)/N=C/OC (rearrangement): broken C3–H4; formed C1–C3, C2–H4; ΔE = 20 ± 3 kJ/mol, activation energy 269 ± 3 kJ/mol

C=[C:1]=C[CH:2](N)/N=C/OC → C=[CH:1]/C=[C:2](N)/N=C/OC ([1,3] hydrogen shift): broken C2–H3; formed C1–H3; ΔE = -98 ± 3 kJ/mol, activation energy 269 ± 3 kJ/mol

* * *

ClCC/N=N\[C:1]1=C[NH:2]1 → ClCC/N=N/[C:1]C=[NH:2] (ring opening): broken C1–N2; ΔE = -183 ± 2 kJ/mol, activation energy 19 ± 2 kJ/mol

ClCC/[N:1]=N\C1=C[NH:2]1 → ClCC[NH:1]/N=C1C=[N:2]/1 ([1,5] hydrogen shift): broken N2–H3; formed N1–H3; ΔE = -136 ± 2 kJ/mol, activation energy 150 ± 3 kJ/mol

ClC[CH2:1]/N=N\C1=[CH:2]N1 → ClC/[CH:1]=N/N=C1\N[CH2:2]1 ([1,5] hydrogen shift): broken C1–H3; formed C2–H3; ΔE = -202 ± 2 kJ/mol, activation energy 173 ± 2 kJ/mol

* * *

C=C[C:1](C(OC)[SH:3])=[O:2] → C=C[C@@:1]1([OH:2])[C@@H](OC)[S:3]1 (rearrangement): broken S3–H4; formed C1–S3, O2–H4; ΔE = 31 ± 2 kJ/mol, activation energy 133 ± 2 kJ/mol

C=CC(=O)[CH:1]([SH:2])[O:3]C → C=CC(=O)[CH:1]=[S:2].C[OH:3] (loss of methanol): broken C1–O3, S2–H4; formed O3–H4; ΔE = 74 ± 2 kJ/mol, activation energy 164 ± 2 kJ/mol

CO[CH:3]([C:2](=O)C=[CH2:1])[SH:4] → CO[CH:3]=[S:4].O=[C:2]=C[CH3:1] (fragmentation): broken C2–C3, S4–H5; formed C1–H5; ΔE = 51 ± 2 kJ/mol, activation energy 207 ± 2 kJ/mol

COC(C(=O)[CH:2]=[CH2:1])[SH:3] → CO[C@@H]1C(=O)[C@@H:2]([CH3:1])[S:3]1 (rearrangement): broken S3–H4; formed C1–H4, C2–S3; ΔE = -26 ± 2 kJ/mol, activation energy 256 ± 2 kJ/mol

C=CC(=[O:1])[CH:2](S)OC → C=C/C([OH:1])=[C:2](/S)OC ([1,3] hydrogen shift): broken C2–H3; formed O1–H3; ΔE = 19 ± 2 kJ/mol, activation energy 275 ± 2 kJ/mol

C=[CH:1]C(C(S)OC)=[O:2] → C=[C:1]=C(C(S)OC)[OH:2] ([1,3] hydrogen shift): broken C1–H3; formed O2–H3; ΔE = 109 ± 2 kJ/mol, activation energy 314 ± 2 kJ/mol

* * *

C/[CH:2]=[CH:3]\C(N)F.OC1N[SiH2:1]1 → C[C@H:2]([Si@H:1]1N[C@@H]1O)[CH2:3][C@@H](N)F (addition): broken Si1–H4; formed Si1–C2, H4–C3; ΔE = -135 ± 3 kJ/mol, activation energy 154 ± 3 kJ/mol

C/[CH:3]=C\C(N)F.O[CH:1]1N[SiH2:2]1 → C/[C:3](=C\C(N)F)[SiH2:2]N[CH2:1]O (two become one): broken C1–Si2, C3–H4; formed C1–H4, Si2–C3; ΔE = -205 ± 3 kJ/mol, activation energy 208 ± 3 kJ/mol

* * *

C1C[CH:1]=C1[CH2:2][Cl:3].C[S+](C)[CH2-:4] → C[S+](C)[CH2:4][CH:1]1CCC1=[CH2:2].[Cl-:3] (exchange): broken C2–Cl3; formed C1–C4; ΔE = -149 ± 3 kJ/mol, activation energy 102 ± 3 kJ/mol

C[S+](C)[CH2-:2].ClC[C:1]1=CCC1 → C[S+](C)[CH2:2][C:1]1(CCl)[CH-]CC1 (addition): formed C1–C2; ΔE = 83 ± 3 kJ/mol, activation energy 111 ± 3 kJ/mol

* * *

CC[C:1](=C=[N:2][O:3][CH3:4])N(C)SC → CC[CH:1](C#[N:2])N(C)SC.[O:3]=[CH2:4] (loss of formaldehyde): broken N2–O3, C4–H5; formed C1–H5; ΔE = -189 ± 3 kJ/mol, activation energy 45 ± 3 kJ/mol

CC[C:1](=C=[N:2][O:3]C)N(C)SC → CC[C:1](C#[N:2])(N(C)SC)[O:3]C ([1,3] shift of a group): broken N2–O3; formed C1–O3; ΔE = -234 ± 3 kJ/mol, activation energy 65 ± 9 kJ/mol

* * *

CS[C@H](Cl)N=C=C1[O:1][C@@H:2]1N → CSC(Cl)N=C=C([O-:1])[CH:2]=[NH2+] (ring opening): broken O1–C2; ΔE = -61 ± 3 kJ/mol, activation energy 64 ± 3 kJ/mol

CS[C@H](Cl)N=C=C1[O:1][C@@H:2]1[NH2:3] → CSC(Cl)N=C=C([OH:1])[CH:2]=[NH:3] (rearrangement): broken O1–C2, N3–H4; formed O1–H4; ΔE = -86 ± 3 kJ/mol, activation energy 250 ± 3 kJ/mol

CS[C@H:1](Cl)N=C=[C:2]1[C@@H](N)[O:3]1 → CS/[C:1](Cl)=N/C#[C:2]C(N)[OH:3] (rearrangement): broken C1–H4, C2–O3; formed O3–H4; ΔE = -106 ± 3 kJ/mol, activation energy 292 ± 3 kJ/mol